Isomers, calculated energies in kcal/mol (electronic energies, gas phase; best shapes found; ±0.6 kcal/mol)

| isomer | energy |
|---|---|
| CC(=O)/N=C1/CCCO1 | 0 |
| C/C(O)=N/C1=CCCO1 | 11 |
| CC(=O)N=C=CCCO | 30 |

| isomer | energy |
|---|---|
| C[C@H]1CC(=O)[C@@H](O)C1 | 0 |
| CC(C)CC(=O)C=O | 12 |
| C[C@@H]1C[C@@](O)(C=O)C1 | 21 |
| CC(C)CC(O)=C=O | 31 |

| isomer | energy |
|---|---|
| CSCC(=N)Br | 0 |
| CS/C=C(/N)Br | 8 |
| CS[C]C(N)Br | 50 |

| isomer | energy |
|---|---|
| C=C1CC(C(=O)O)B(NC)O1 | 0 |
| C=C1OB(NC)CC(=O)C1O | 18 |
| CNB1CC(=O)C/C(=C\O)O1 | 22 |
| CNB1O/C(=C\O)CC1C=O | 26 |
| C=C(CO)OB1CC(=O)N1C | 36 |
| C=C(CO)OB(C=C=O)NC | 38 |

| isomer | energy |
|---|---|
| CNOC(=N)CBr | 0 |
| C/N=C(\Br)ONC | 8 |
| C/N=C(/Br)ONC | 15 |
| CNOC1(Br)CN1 | 28 |

| isomer | energy |
|---|---|
| CN(C#CBr)CC(S)C=O | 0 |
| CN(C#CBr)C/C(S)=C\O | 4 |
| CN(C#CBr)/C=C/C(O)S | 4 |
| CN(C#CBr)C[C@H]1S[C@H]1O | 5 |